Computed barriers and reaction energies (gas phase, no zero-point energy; closed-shell steps only; from a machine-learned potential)

CC(C)([C:2](CO)=[CH2:1])[SiH3:3] → CC1(C)[C:2](CO)([CH3:1])[SiH2:3]1 (rearrangement): broken Si3-H4; formed C1-H4, C2-Si3; barrier 233 ± 2 kJ/mol   ΔE 37 ± 2 kJ/mol

C=C(C[OH:1])[C:2](C)(C)[SiH3:3] → C=C(C[O:1][SiH3:3])[CH:2](C)C (rearrangement): broken O1-H4, C2-Si3; formed O1-Si3, C2-H4; barrier 248 ± 2 kJ/mol   ΔE -105 ± 2 kJ/mol

CC(C)([SiH3])[C:2](=[CH2:1])[CH2:3][OH:4] → CC(C)([SiH3])[CH:2]([CH3:1])[CH:3]=[O:4] (rearrangement): broken C3-H5, O4-H6; formed C1-H6, C2-H5; barrier 262 ± 2 kJ/mol   ΔE -44 ± 2 kJ/mol

CC(C)([SiH3])[C:2](C[OH:3])=[CH2:1] → CC(C)([SiH3])[C:2]1([CH3:1])C[O:3]1 (rearrangement): broken O3-H4; formed C1-H4, C2-O3; barrier 263 ± 2 kJ/mol   ΔE 27 ± 2 kJ/mol

C=C(C(C)(C)[SiH3:3])[CH2:1][OH:2] → C=C(C(C)(C)[SiH2:3][OH:2])[CH3:1] (rearrangement): broken C1-O2, Si3-H4; formed C1-H4, O2-Si3; barrier 313 ± 2 kJ/mol   ΔE -189 ± 2 kJ/mol

CC(C)([SiH3])[C:2](=[CH2:1])[CH2:3][OH:4] → CC(C)([SiH3])[C:2]1([OH:4])[CH2:1][CH2:3]1 (rearrangement): broken C3-O4; formed C1-C3, C2-O4; barrier 340 ± 9 kJ/mol   ΔE 19 ± 2 kJ/mol